Ring closure (ring of 6), calculated (gas phase, no zero-point energy; ±0.6 kcal/mol)

(reaction energy; kcal/mol)
C=C=C(F)/C=C(/N)C=C → C=C1CC=C(N)C=C1F: -39
C#CCC(=C)/C=N\C#C → C#CCC1=CN=C=CC1: +3
C=CC(=C=C=N)/C=C\O → O/C=C\C1=CCNC#C1: +24
C=C=C=C(CC)C(=C)O → CCC1=C(O)CCC#C1: +19
C=C=C=C(C#CCl)CCCl → ClCCC1=C=C(Cl)CC#C1: +38